Loss of formaldehyde: 14 computed examples (electronic energies, gas phase; products apart, ions in contact; closed-shell steps only)

reaction energy in kcal/mol
C#C/N=C(\COC)OC → C#CNC(=C)OC.C=O: 18.8 ± 0.6
COC[O+](C)CC(F)(F)F → C=O.C[O+](C)CC(F)(F)F: 7.5 ± 0.7
CC1(C)OCO/C1=C\C(=O)F → C=O.CC1(C)C(=O)C1C(=O)F: 43.9 ± 0.8
O/C=C/C#CSCO → C=O.O/C=C/C=C=S: 8.4 ± 0.6
COC/C(CF)=N/SCC#N → C=C(CF)NSCC#N.C=O: 10.7 ± 0.8
CC(C)OCN → C=O.CC(C)N: 16.0 ± 0.4
C#COCOC → C#COC.C=O: 15.7 ± 0.2
CC/C(C)=N/C(C)(C)OC → C=O.CCC(C)N=C(C)C: 12.0 ± 0.7
O=C1N=C1OCCl → C=O.O=C1N=C1Cl: 20.8 ± 0.5
CC(=O)CN1CO1 → C=NC(C)=O.C=O: -27.4 ± 0.5
CN=C=COCF → C=O.CN=C=CF: 17.0 ± 0.5
CN(C)P(Cl)CCO → C=O.CN(C)P(C)Cl: 16.8 ± 0.6
O=C(Br)SCO → C=O.OC(=S)Br: 30.5 ± 0.4
N[C@]1(CO)N2CC[C@]1(F)OC2 → C=O.N[C@@H]1N2CC[C@]1(F)OC2: 21.2 ± 0.8